Calculated reaction path (electronic energies, gas phase; from a machine-learned potential, ±0.6 kcal/mol)

C=C(C)C/C(Cl)=C/C → C=CC1(Cl)CC1(C)C

Start (Å)
C -1.6 -0.4 -1.9
C -1.4 -0.4 -0.6
C -1.8 -1.6 0.2
C -0.9 0.8 0.1
C 0.5 0.6 0.8
Cl 0.4 -0.2 2.3
C 1.7 0.9 0.2
C 3.0 0.7 0.7
H -1.3 0.5 -2.5
H -2.0 -1.2 -2.5
H -2.4 -1.3 1.0
H -2.3 -2.4 -0.4
H -0.9 -2.1 0.6
H -0.8 1.6 -0.6
H -1.6 1.1 0.9
H 1.6 1.3 -0.8
H 3.0 0.0 1.6
H 3.5 1.6 1.0
H 3.7 0.2 -0.0

Saddle point (Å), 60.4 kcal/mol above the start
C -0.0 -0.4 -1.4
C -0.9 -0.3 -0.3
C -1.4 -1.5 0.4
C -1.2 1.0 0.4
C 0.2 1.0 1.1
Cl 0.4 0.0 2.5
C 1.3 1.3 0.3
C 2.3 0.4 -0.0
H 0.1 0.4 -2.0
H -0.1 -1.4 -1.9
H -2.4 -1.3 0.9
H -1.6 -2.3 -0.3
H -0.7 -1.9 1.1
H -1.2 1.9 -0.3
H -2.0 1.0 1.1
H 1.1 2.1 -0.5
H 2.5 -0.4 0.7
H 3.1 0.6 -0.7
H 1.2 -0.3 -0.9

Product (Å), +8.8 kcal/mol from the start
C -0.2 -0.6 -1.7
C -0.6 -0.4 -0.2
C -1.3 -1.7 0.3
C -1.2 0.9 0.2
C 0.2 0.4 0.7
Cl 0.3 -0.1 2.4
C 1.4 1.1 0.2
C 2.5 1.3 0.9
H 0.2 0.3 -2.1
H -1.0 -0.9 -2.3
H -1.7 -1.6 1.3
H -2.1 -2.0 -0.3
H -0.6 -2.5 0.3
H -1.2 1.7 -0.5
H -2.0 0.9 1.0
H 1.3 1.6 -0.8
H 2.7 0.9 1.9
H 3.3 1.9 0.4
H 0.6 -1.4 -1.7

Bond lengths, start to saddle to product (Å; atoms in order): C8–H19 1.09, 1.51, 4.20; C1–H19 5.63, 1.37, 1.09; C2–C5 2.53, 2.19, 1.52


CCN(O)/C=C\Br → C=C.O/N=C\CBr (loss of ethylene)

Start (Å)
C 0.3 -1.8 -0.7
C 1.1 -0.5 -0.7
N 0.3 0.7 -0.2
O -0.8 0.8 -1.1
C -0.1 0.6 1.1
C -1.0 1.3 1.8
Br -2.0 2.7 1.0
H 1.0 -2.6 -1.2
H 0.0 -2.1 0.3
H -0.6 -1.7 -1.3
H 1.4 -0.2 -1.7
H 2.0 -0.5 -0.1
H -0.9 1.7 -1.3
H 0.5 -0.1 1.7
H -1.1 1.2 2.8

Saddle point (Å), 56.7 kcal/mol above the start
C -0.3 -1.5 -0.5
C 0.9 -0.8 -1.0
N 1.0 1.2 -0.0
O -0.0 1.8 -0.9
C 0.4 0.8 1.1
C -0.9 0.4 1.4
Br -2.5 1.2 0.7
H -0.2 -2.4 0.0
H -0.7 -0.7 0.4
H -1.1 -1.4 -1.2
H 0.9 -0.3 -1.9
H 1.9 -1.2 -0.6
H 0.6 2.2 -1.5
H 1.2 0.4 1.8
H -1.1 0.1 2.4

Product (Å), +5.9 kcal/mol from the start
C -0.1 -2.5 -0.4
C 1.0 -1.7 -0.5
N 0.9 1.9 -0.1
O 0.3 1.6 -1.3
C 0.3 1.5 0.9
C -1.0 0.8 0.8
Br -2.4 2.1 1.5
H -0.1 -3.5 0.0
H -1.3 0.5 -0.2
H -1.0 -2.1 -0.9
H 1.0 -0.8 -1.0
H 1.9 -2.1 -0.0
H 0.9 2.0 -2.0
H 0.7 1.8 1.8
H -1.1 -0.0 1.5

Bond lengths, start to saddle to product (Å; atoms in order): C1–H9 1.09, 1.29, 3.27; C2–N3 1.46, 2.22, 3.70; C6–H9 3.89, 1.52, 1.08


CNC(=O)C(N)CCl → C/N=C(/O)C(N)CCl ([1,3] hydrogen shift)

Start (Å)
N -0.0 1.9 0.9
C -0.2 0.7 0.1
C 0.4 -0.4 0.9
O 0.2 -0.5 2.1
N 1.0 -1.4 0.2
C 1.4 -1.4 -1.2
C -1.6 0.4 -0.2
Cl -2.4 1.7 -1.1
H -0.3 1.7 1.9
H -0.6 2.7 0.6
H 0.3 0.9 -0.8
H 1.4 -2.2 0.8
H 0.5 -1.2 -1.8
H 2.1 -0.6 -1.4
H 1.8 -2.3 -1.5
H -2.2 0.2 0.8
H -1.7 -0.5 -0.8

Saddle point (Å), 44.0 kcal/mol above the start
N -0.1 1.9 0.8
C -0.4 0.7 0.0
C 0.4 -0.4 0.6
O 0.2 -0.7 1.9
N 1.2 -1.3 0.2
C 1.8 -1.3 -1.2
C -1.8 0.3 -0.1
Cl -2.8 1.5 -0.9
H -0.3 1.7 1.7
H -0.7 2.6 0.4
H -0.0 0.8 -1.0
H 1.1 -1.6 1.4
H 1.2 -0.8 -1.9
H 2.8 -0.8 -1.2
H 1.9 -2.3 -1.5
H -2.3 0.1 0.9
H -2.0 -0.6 -0.7

Product (Å), +12.3 kcal/mol from the start
N -0.0 1.8 0.8
C -0.3 0.6 -0.0
C 0.5 -0.5 0.6
O 0.2 -0.7 1.9
N 1.3 -1.3 0.1
C 1.7 -1.2 -1.3
C -1.8 0.2 -0.1
Cl -2.8 1.5 -0.8
H -0.3 1.6 1.7
H -0.6 2.6 0.5
H 0.0 0.8 -1.0
H 0.7 -1.4 2.2
H 1.1 -0.6 -2.0
H 2.7 -0.7 -1.4
H 1.9 -2.2 -1.7
H -2.2 0.0 0.9
H -1.9 -0.7 -0.7

Bond lengths, start to saddle to product (Å; atoms in order): N5–H12 1.01, 1.34, 2.24; O4–H12 2.41, 1.32, 0.96